Computed reactions and their energies (electronic energies, gas phase; relative to the pair in contact; products in contact; closed-shell steps only; from a machine-learned potential)

CC(=O)[OH:4].O=[N+:2](CN=C=[N-:1])[O-:3]>>CC(=O)[O-:4].O=[N:2]CN=C=[N:1][OH:3]
broken N2–O3, H5–O4; formed N1–O3, O3–H5
energy change 52.1 ± 0.8 kcal/mol

C[OH:3].[C-]1=C(C2[CH2:1][O:2]2)C1>>C[O:3][CH2:1]C(C1=[C-]C1)[OH:2]
broken C1–O2, H4–O3; formed C1–O3, O2–H4
energy change -16.8 ± 0.3 kcal/mol